Isomers, calculated energies in kJ/mol (electronic energies, gas phase; best shapes found)

CCC(C)C(N)N  0
CC[C@H](N)[C@H](C)N  3 ± 2
CC[C-](C)C(N)[NH3+]  301 ± 2

---

CC(C)=CC(S)CC(=N)S  0
C/C(S)=N/C(C)(C)/C=C\S  16 ± 3
C=C(S)NC(C)(C)/C=C\S  51 ± 3
C=C([S-])NC(C)(C)CC=[SH+]  209 ± 9

---

NCC1=CSC(F)(S)C1=S  0
C=NC1=C(S)C(F)(S)SC1  39 ± 3
C=[NH+]C1=C([S-])C(F)(S)SC1  57 ± 3
F[C@]1(S)SC[C@@]2(CN2)C1=S  70 ± 3
F[C@]12SC[C@@]3(CN3)[C@@]1(S)S2  96 ± 3
FC(=S)C(=S)C1(CS)CN1  126 ± 3

---

C[C@@H](O)C1=NC[C@@H](C)[C@@H]1Cl  0
C[C@H]1OC[C@H](C)[C@H](Cl)C1=N  24 ± 3
C[C@H]1OC[C@@H](C)[C@H](Cl)C1=N  28 ± 3
C=C(C)[C@H](Cl)C(=N)[C@@H](C)O  65 ± 3
C=C(C)C(Cl)/C(N)=C(/C)O  80 ± 3
C=C1C[C@@](N)([C@@H](C)O)[C@H]1Cl  111 ± 3